Computed reactions, easiest found (gas phase, no zero-point energy; reactants and products apart; closed-shell steps only; from a machine-learned potential)

{"reactant": "CON", "reactions_ev": [{"product": "C[NH2+][O-]", "barrier": 3.46, "reaction_energy": 0.64, "error": 0.01, "type": "[1,2] shift of a group"}, {"product": "NCO", "barrier": 3.71, "reaction_energy": -1.83, "error": 0.09}]}

{"reactant": "C[C@H](F)[C@@H](C)N=N", "reactions_ev": [{"product": "C/C=N/N.C=CF", "barrier": 2.36, "reaction_energy": 1.05, "error": 0.02}, {"product": "C/C=C(/C)N=N.F", "barrier": 2.58, "reaction_energy": 0.46, "error": 0.02, "type": "loss of hydrogen fluoride"}, {"product": "C/C(=N/N)C(C)F", "barrier": 2.89, "reaction_energy": -0.2, "error": 0.02, "type": "[1,3] hydrogen shift"}, {"product": "C/C(=N\\N)C(C)F", "barrier": 3.05, "reaction_energy": -0.3, "error": 0.02, "type": "[1,3] hydrogen shift"}]}

{"reactant": "C=CC(C)(F)Cl.CC1=NC12OC=NO2", "reactions_ev": [{"product": "C[C@](F)(Cl)[C@H]1CO/N=C\\OC2=N[C@]21C", "barrier": 2.07, "reaction_energy": -0.32, "error": 0.04}]}

{"reactant": "C#C/C(C)=N/N.FC1=C2SN2S1", "reactions_ev": [{"product": "CC1=C=C[C@@]23SN2S[C@@]3(F)N1N", "barrier": 0.39, "reaction_energy": -2.52, "error": 0.04, "type": "[4+2] cycloaddition"}]}

{"reactant": "C=C1C2=NC12.F[C@@]1(Br)[C@@H]2S[C@@H]21", "reactions_ev": [{"product": "F[C@@]1(Br)[C@@H]2S[C@@]21CC1=C2N[C@@H]12", "barrier": 2.77, "reaction_energy": -0.71, "error": 0.03, "type": "addition"}]}

{"reactant": "C=C(C)OC(C)C(C)C", "reactions_ev": [{"product": "C=CC(C)C.CC(C)=O", "barrier": 2.04, "reaction_energy": 0.3, "error": 0.02, "type": "loss of acetone"}, {"product": "CC(C)=O.CC=C(C)C", "barrier": 2.05, "reaction_energy": 0.17, "error": 0.02, "type": "loss of acetone"}, {"product": "CC(=O)CC(C)C(C)C", "barrier": 3.08, "reaction_energy": -0.7, "error": 0.02, "type": "[1,3] shift of a group"}, {"product": "C#CC.CC(C)C(C)O", "barrier": 3.62, "reaction_energy": 1.45, "error": 0.02}]}

{"reactant": "CN(O)[C@@]1([C@H](O)S)CCO1", "reactions_ev": [{"product": "C/[N+]([O-])=C(/CCO)C(O)S", "barrier": 0.96, "reaction_energy": -0.41, "error": 0.03}, {"product": "CN(O)[C@@]1(CCO)O[C@@H]1S", "barrier": 1.3, "reaction_energy": 0.25, "error": 0.03}, {"product": "CN(O)C1(C=S)CCO1.O", "barrier": 1.67, "reaction_energy": 0.65, "error": 0.03, "type": "loss of water"}, {"product": "C=C.CN(O)C(=O)C(O)S", "barrier": 2.31, "reaction_energy": -0.22, "error": 0.03, "type": "retro-[2+2] cycloaddition"}, {"product": "C=N[C@@]1([C@H](O)S)CCO1.O", "barrier": 2.71, "reaction_energy": -1.02, "error": 0.03, "type": "loss of water"}, {"product": "C=C[C@](O)([C@H](O)S)N(C)O", "barrier": 4.34, "reaction_energy": -0.3, "error": 0.03}]}

{"reactant": "C#CC(=C)C(F)CON", "reactions_ev": [{"product": "C=C1[C-]=C[NH2+]OCC1F", "barrier": 1.89, "reaction_energy": 1.87, "error": 0.03, "type": "ring closure (ring of 7)"}, {"product": "C=C1NOCC(F)C1=C", "barrier": 2.12, "reaction_energy": -1.28, "error": 0.09}, {"product": "C#CC(=C)C(F)C=O.N", "barrier": 3.04, "reaction_energy": -1.23, "error": 0.03, "type": "loss of ammonia"}]}